Easiest reactions found, calculated (gas phase, electronic energies; reactants and products apart; closed-shell steps only; machine-learned potential, ±0.8 kcal/mol)

{
  "reactant": "C=C=CCCP.CSN(C)C=N",
  "reactions_kcal_mol": [
    {
      "product": "C#CC(CCP)NCN(C)SC",
      "reaction_energy": -0.2,
      "barrier": 40.9,
      "type": "addition"
    }
  ]
}
{
  "reactant": "C/C=C(\\C)C(C)(C)C(F)CC",
  "reactions_kcal_mol": [
    {
      "product": "C/C=C/C(C)(C)/C(C)=C/C.F",
      "reaction_energy": 13.9,
      "barrier": 58.7,
      "type": "loss of hydrogen fluoride"
    }
  ]
}